Calculated start, saddle point and product (gas phase, no zero-point energy; ±0.7 kcal/mol)

C=C1O[C@]12C=N[C@@]2(C)OC → C=C1O/C1=C/N=C(/C)OC (ring opening)

Reactant (Å):
C 1.101 -3.156 -0.193
C 1.234 -1.852 -0.053
O 2.028 -0.839 -0.501
C 0.937 -0.540 0.421
C 1.043 0.166 1.719
N 0.062 0.985 1.557
C -0.206 0.456 0.159
C -1.595 -0.113 0.013
O 0.166 1.357 -0.824
C -0.673 2.501 -0.912
H 0.317 -3.669 0.338
H 1.770 -3.711 -0.832
H 1.674 0.058 2.593
H -1.743 -0.910 0.739
H -1.724 -0.516 -0.989
H -2.344 0.654 0.196
H -1.641 2.250 -1.346
H -0.161 3.200 -1.565
H -0.817 2.955 0.068

Transition state (Å), 41.5 kcal/mol above it:
C 0.856 -3.023 -1.243
C 1.112 -2.176 -0.267
O 2.162 -1.863 0.587
C 0.924 -1.142 0.661
C 0.121 -0.784 1.750
N -0.895 -0.073 1.287
C -0.392 0.508 0.161
C -1.289 0.679 -1.024
O 0.633 1.427 0.282
C 0.146 2.766 0.404
H -0.114 -3.014 -1.711
H 1.608 -3.724 -1.570
H 0.273 -1.045 2.790
H -1.818 -0.250 -1.221
H -0.706 0.962 -1.898
H -2.032 1.453 -0.831
H 1.020 3.379 0.606
H -0.560 2.846 1.231
H -0.325 3.106 -0.519

Product (Å), at -5.4 kcal/mol:
C 1.195 -4.364 -0.795
C 1.508 -3.194 -0.279
O 2.576 -2.627 0.443
C 1.442 -1.862 0.104
C 1.027 -0.617 0.284
N -0.210 -0.235 -0.242
C -0.612 0.958 -0.045
C -1.919 1.415 -0.606
O 0.133 1.830 0.686
C -0.296 3.179 0.806
H 0.251 -4.479 -1.302
H 1.871 -5.200 -0.709
H 1.657 0.074 0.829
H -2.364 0.583 -1.137
H -1.783 2.249 -1.294
H -2.596 1.742 0.183
H 0.436 3.662 1.444
H -1.278 3.248 1.270
H -0.312 3.677 -0.162

Changing bonds at start, saddle and product (Å; atoms numbered as listed): C4–C7 1.54, 2.17, 3.49